Computed activation energies (gas phase, no zero-point energy; relative to the pair in contact)

reaction, barrier (eV)
C/C=[O+]/c1ccccc1.O >> CC(O)/[O+]=C1/C=CC=CC1  0.88 ± 0.02
C/C=[O+]/c1ccccc1.O >> CC(O)[OH+]c1ccccc1  1.24 ± 0.02
C/C=[O+]/c1ccccc1.O >> C/C=[O+]/C1=CC=CC(O)C1  3.36 ± 0.02
C/C=[O+]/c1ccccc1.O >> C/C=[O+]/C1=CC=CCC1O  3.55 ± 0.02
C=[N+]([O-])[O-].CC(=O)OCB(O)O >> C=[N+]([O-])OC[B-](O)(O)OC(C)=O  1.26 ± 0.04
C=[N+]([O-])[O-].CC(=O)OCB(O)O >> CC(=O)OC=[B-](O)O.C[N+](=O)[O-]  1.62 ± 0.04
C=[N+]([O-])[O-].CC(=O)OCB(O)O >> CC(=O)O[B-](O)(O)CC[N+](=O)[O-]  2.44 ± 0.04